Calculated relative energies of isomers, kcal/mol (gas phase, electronic energies; best shapes found; ±0.8 kcal/mol)

isomer,energy
C(=N/c1ccco1)/C1CCC1,0.0
C=C=CC(N=C=O)C1CCC1,9.3
C#CCC(=O)/N=C\C1CCC1,23.0
C#CC/C1=N/C=C/CCCO1,44.2
C#C/C=C([O-])\[NH+]=C/C1CCC1,48.3
C#CC1O/C1=N/CC1CCC1,60.4
C1=COC(/N=C\C2CCC2)C=1,77.2